Easiest reactions found, calculated (electronic energies, gas phase; products apart; machine-learned potential, ±0.6 kcal/mol)

Start: CCOB(C)CC=O

| product | reaction energy (kcal/mol) | barrier (kcal/mol) | kind |
|---|---|---|---|
| C=COB(C)OCC | -19 | 25 | [1,3] shift of a group |
| C=C=O.CBOCC | +32 | 52 | loss of ketene |
| CCOB(C)/C=C\O | +5 | 57 | [1,3] hydrogen shift |
| CCOB(C)/C=C/O | +4 | 62 | [1,3] hydrogen shift |
| CB1C[C@H](O)[C@@H](C)O1 | -10 | 77 |  |
| CB1CC(=O)C(C)O1.[H][H] | +11 | 89 | loss of hydrogen |

Start: NC1=C(N=O)CO1

| product | reaction energy (kcal/mol) | barrier (kcal/mol) | kind |
|---|---|---|---|
| N=C1OC/C1=N/O | -14 | 7 | [1,5] hydrogen shift |
| NC(=O)C1=NOC1 | -30 | 18 | [1,5] shift of a group |
| C=C(N=O)C(N)=O | -28 | 19 | ring opening |
| N=C1OC/C1=[NH+]\[O-] | -5 | 34 | [1,4] hydrogen shift |
| [NH2+]=C1OC=C1[N-]O | +36 | 49 | [1,4] hydrogen shift |